Isomers, calculated energies in eV (gas phase, electronic energies; best shapes found; from a machine-learned potential)

| isomer | energy |
|---|---|
| C=C(CCl)C(P)C=O | 0.00 |
| PC1=C(CCl)COC1 | 0.07 ± 0.02 |
| PC1COC/C1=C/Cl | 0.13 ± 0.02 |
| C=C(CCl)/C(P)=C/O | 0.16 ± 0.02 |
| C=C(CCl)[C@@H]1P[C@@H]1O | 0.41 ± 0.02 |
| O[C@@H]1C/C(=C\Cl)[C@@H]1P | 0.55 ± 0.02 |

---

| isomer | energy |
|---|---|
| C=CN(CN=O)OC=O | 0.00 |
| C=CN1O[C@@H]2N[C@H]1OO2 | 0.70 ± 0.03 |
| C=CN1CN2OOC2O1 | 2.49 ± 0.03 |
| C=CN1C[N+](=O)C([O-])O1 | 2.59 ± 0.09 |